Lowest calculated barriers found (electronic energies, gas phase; relative to separate molecules; machine-learned potential, ±4 kJ/mol)

{
  "reactant": "BrCc1ccncc1.c1cc[nH]c1",
  "reactions_kj_mol": [
    {
      "product": "BrCC1=C[C@H]2N=C[C@@H]1[C@H]1NC=C[C@H]12",
      "barrier": 161,
      "reaction_energy": 58,
      "type": "[4+2] cycloaddition"
    },
    {
      "product": "BrCC1=C[C@H]2N=C[C@@H]1[C@@H]1NC=C[C@@H]12",
      "barrier": 165,
      "reaction_energy": 61,
      "type": "[4+2] cycloaddition"
    },
    {
      "product": "BrCC12C=CN(C=C1)[C@H]1C=CN[C@H]12",
      "barrier": 221,
      "reaction_energy": 149,
      "type": "[4+2] cycloaddition"
    },
    {
      "product": "BrCc1ccnc(C2C=CCN2)c1",
      "barrier": 257,
      "reaction_energy": 5,
      "type": "addition"
    },
    {
      "product": "BrCC1(c2cc[nH]c2)C=CNC=C1",
      "barrier": 273,
      "reaction_energy": 20,
      "type": "addition"
    }
  ]
}